[1,3] hydrogen shift, calculated reaction energy (electronic energies, gas phase; closed-shell steps only; ±2 kJ/mol)

reaction energy in kJ/mol
CS[C@@H]1C[C@@H]1/C=C\S(C)(=O)=O → CSC1CC1C=C=S(C)(=O)O: 225
C=C1N=C(C)SN1 → Cc1nsc(C)n1: -125
CO/C([O-])=C(/C)C(=O)CC=O → CO/C([O-])=C(/C)C(=O)/C=C/O: 47
N#CC[C@@H]1C[C@H]1/C=C\C(N)=O → N#CC[C@@H]1C[C@H]1/C=C\C(=N)O: 51
CN(CBr)C(=O)CO → CN(CBr)/C(O)=C\O: 109
CB/C(F)=C(/C)N → C=C([NH3+])/C(F)=[BH-]/C: 172